Calculated relative energies of isomers, kJ/mol (gas phase, no zero-point energy; best shapes found)

C/C=C/N=C(/O)C=O < O=C/C(O)=N\C1CC1 < CC/C=N/C(O)=C=O < CC/C=[NH+]/C([O-])=C=O
0, 44 ± 2, 70 ± 2, 150 ± 9

C=CC1(NC)CN1 < CCN(C)C1=NC1 < C/N=C1/C(C)N1C < CNC(C)C1=NC1 < C[C@H]1N(C)[C@]12CN2 < CNC(C)C1=CN1
0, 2 ± 2, 16 ± 2, 23 ± 2, 67 ± 2, 161 ± 2

COP(=O)(CP(C)C)OC < COP(O)(=CP(C)C)OC < COP1(O)(OC)CP(C)C1 < COP1(O)(CP(C)C)CO1
0, 130 ± 3, 183 ± 3, 200 ± 3

C=CNCC(=S)NC < C/N=C1\CNCCS1 < C=CNC/C(S)=N\C
0, 18 ± 2, 68 ± 2

CCC(C)CNC=O < CO[C@H]1C[C@H](C)CN1 < CO/C=N\CC(C)C
0, 81 ± 2, 109 ± 2

C/N=C(\C#N)OC < C=NC(=C=N)OC < C=N[C-](C=N)[O+]=C
0, 158 ± 2, 240 ± 9

O=C1OCC(S)=C1O < O=C1OCC(S)C1=O < O=C1OC[C@H]2S[C@@]12O < O=C1SC(CO)C1=O < COC(=O)C(=O)C=S < O=CC(=O)C(S)C=O < O=CC(=O)OCC=S < O=C=C(O)OCC=S
0, 29 ± 2, 32 ± 2, 57 ± 2, 98 ± 2, 100 ± 2, 110 ± 2, 268 ± 2

C/C=C\C(=N)C(C)OC < C/C=C/[C@]1(N)C[C@H]1OC < CC=C=C(N)C(C)OC
0, 63 ± 3, 66 ± 3

CCCC(Br)N(C)C#N < CCC(Br)CN(C)C#N < C[C@H]1C[C@@H](Br)N(C)[C]N1 < [CH2-][NH+](C#N)C(Br)CCC
0, 13 ± 3, 66 ± 3, 352 ± 3

C/N=C/CC(N)C#N < N#C[C@H](N)C[C@H]1CN1 < [CH2-]/[NH+]=C\CC(N)C#N
0, 46 ± 2, 137 ± 2